Calculated start, saddle point and product (gas phase, electronic energies; ±0.8 kcal/mol)

C#CC1=CCCC=C1C(=N)S → C#CC1=CCCC=C1C(N)=S ([1,3] hydrogen shift)

Reactant (Å):
C -2.9 1.7 0.5
C -1.9 1.1 0.1
C -0.8 0.4 -0.4
C -0.5 0.3 -1.7
C 0.7 -0.4 -2.2
C 1.9 -0.1 -1.3
C 1.5 -0.4 0.2
C 0.2 -0.1 0.6
C -0.2 -0.4 2.0
N 0.3 0.1 3.0
S -1.5 -1.6 2.1
H -3.8 2.2 0.8
H -1.3 0.6 -2.4
H 0.9 -0.1 -3.2
H 0.5 -1.5 -2.2
H 2.7 -0.7 -1.5
H 2.2 0.9 -1.4
H 2.2 -0.7 0.9
H 1.1 0.8 2.7
H -1.5 -1.5 3.5

Transition state (Å), 28 kcal/mol above it:
C -3.1 1.5 0.3
C -2.1 1.0 -0.0
C -0.8 0.4 -0.5
C -0.5 0.3 -1.8
C 0.8 -0.4 -2.2
C 1.9 -0.1 -1.2
C 1.4 -0.3 0.2
C 0.1 -0.1 0.5
C -0.3 -0.5 1.9
N 0.3 -0.2 3.0
S -1.7 -1.5 2.3
H -4.0 2.0 0.7
H -1.2 0.6 -2.5
H 1.0 -0.0 -3.2
H 0.6 -1.4 -2.3
H 2.8 -0.6 -1.4
H 2.2 1.0 -1.3
H 2.1 -0.7 0.9
H 1.1 0.5 3.0
H -0.7 -0.9 3.6

Product (Å), at -11 kcal/mol:
C -3.1 1.6 0.3
C -2.1 1.0 -0.0
C -0.9 0.3 -0.5
C -0.5 0.3 -1.8
C 0.7 -0.4 -2.2
C 1.8 -0.1 -1.2
C 1.3 -0.4 0.2
C 0.1 -0.2 0.5
C -0.5 -0.6 1.9
N 0.3 -0.2 2.9
S -1.8 -1.6 2.0
H -4.0 2.1 0.6
H -1.2 0.7 -2.5
H 1.0 -0.0 -3.2
H 0.6 -1.4 -2.3
H 2.7 -0.7 -1.4
H 2.1 1.0 -1.2
H 2.0 -0.8 1.0
H 1.0 0.5 2.8
H -0.0 -0.5 3.9

Changing bonds at start, saddle and product (Å; atoms numbered as listed): S11–H20 1.34, 1.66, 2.77; N10–H20 2.52, 1.37, 1.00